Isomers, calculated energies in eV (gas phase, electronic energies; best shapes found; machine-learned potential)

C=C1[C@H]2[C]O[C@@H]1C2 < C=C[C-]1[O+]=CC1=C < C=C1C2=CCC1O2
0.00, 0.17 ± 0.09, 1.25 ± 0.01

C/C=C1/CC(C)=NCO1 < C=C1OCN=C(C)C1C < C=CC(=O)C/C(C)=N\C < C=N[C@]1(C)CC(=O)[C@@H]1C < C=NC(=C)C/C(O)=C\C < C=NC1(C)CC(O)=C1C
0.00, 0.06 ± 0.03, 0.32 ± 0.03, 0.44 ± 0.03, 0.74 ± 0.03, 0.94 ± 0.03

CP(C)(=O)/C=C/CCl < CP1(=O)CC1CCCl < CP(C)(O)=C/C=C\Cl < C=P(C)(O)/C=C/CCl < CP(C)(O)=C=CCCl
0.00, 0.75 ± 0.02, 1.23 ± 0.02, 1.63 ± 0.02, 1.98 ± 0.02

C=CCC(=O)Cc1ccccc1 < C1=CC(Cc2ccccc2)OC1 < C=CC/C(O)=C\c1ccccc1 < O=C1C=CC[C@H]2C=CC=C[C@@H]2C1 < C=CCC(=O)/C=C1\C=CC=CC1 < O=C1CC2=C[C@H]3C=C[C@@H]2C[C@H]3C1
0.00, 0.14 ± 0.02, 0.33 ± 0.02, 0.70 ± 0.02, 1.21 ± 0.02, 1.33 ± 0.02

C#CC/C=C/Cc1ccc(Cl)cc1 < Clc1ccc(C/C=C/C2C=C2)cc1 < C#CC/C=C/C=C1/C=CC(Cl)=CC1
0.00, 0.80 ± 0.04, 1.03 ± 0.04

C=NC(C)(C)CCl < C=NCC(C)CCl < CNC/C(C)=C/Cl < CNC/C(C)=C\Cl < C=C(CCl)CNC < CN1CC1(C)CCl < C=[N+](C)[C-](C)CCl
0.00, 0.06 ± 0.02, 0.28 ± 0.02, 0.29 ± 0.02, 0.33 ± 0.02, 0.65 ± 0.02, 1.38 ± 0.02

C=C(C#N)OB(O)O < N#C/C(O)=C/B(O)O < N=C1OB(O)CC1=O ≈ N#CC(=O)CB(O)O
0.00, 0.68 ± 0.02, 0.75 ± 0.02, 0.75 ± 0.02

OC1(C(F)F)CC=CC1 < FC(F)C1=CCCCO1 < CC1CC=C(C(F)F)O1 < C=CCCC(=O)C(F)F < CC1CCC(=C(F)F)O1 < FC(F)=C1CCCCO1 < C=CC/C=C(/O)C(F)F < C=CCOC(=C)C(F)F
0.00, 0.26 ± 0.03, 0.32 ± 0.03, 0.52 ± 0.03, 0.67 ± 0.03, 0.73 ± 0.03, 0.94 ± 0.03, 1.29 ± 0.03

CP(C)/C=C/CS(C)=O < CP(C)C/C=C/S(C)=O < CP(C)C1CC1S(C)=O < [CH2-][S+](O)C/C=C/P(C)C < CP(C)CC1[CH-][S+](C)O1
0.00, 0.02 ± 0.03, 0.16 ± 0.03, 1.20 ± 0.03, 2.40 ± 0.03

C/C=C(/N)C=O < C=C/C(N)=C/O < C=C/C(N)=C\O < NC1=CCC1O < N=C=CCCO < N[C@]12CC[C@H]1O2
0.00, 0.32 ± 0.02, 0.57 ± 0.02, 0.80 ± 0.02, 0.90 ± 0.02, 1.31 ± 0.02